Calculated reaction energies (gas phase, no zero-point energy; products apart; closed-shell steps only)

{"reactant": "CC(C)(C)CON=O", "reactions_kcal_mol": [{"product": "CC(C)(C)C=O.N=O", "reaction_energy": 13, "error": 2}, {"product": "CC(C)(CO)CN=O", "reaction_energy": -2, "error": 1}, {"product": "CC(C)(C)OCN=O", "reaction_energy": 4, "error": 1}]}


{"reactant": "O=NOCO", "reactions_kcal_mol": [{"product": "C=O.O=NO", "reaction_energy": 16, "error": 1, "type": "loss of formaldehyde"}, {"product": "N=O.O=CO", "reaction_energy": -4, "error": 2, "type": "loss of formic acid"}]}


{"reactant": "O=NOCB(O)O", "reactions_kcal_mol": [{"product": "N=O.O=CB(O)O", "reaction_energy": 18, "error": 2}, {"product": "C=O.O=NB(O)O", "reaction_energy": 15, "error": 2, "type": "loss of formaldehyde"}, {"product": "O=NOB(O)CO", "reaction_energy": 14, "error": 1}, {"product": "OB1CON(O)O1", "reaction_energy": 42, "error": 1}, {"product": "CON=O.O=BO", "reaction_energy": 27, "error": 1}]}


{"reactant": "C=C(C)CON=O", "reactions_kcal_mol": [{"product": "C=C(C)C=O.N=O", "reaction_energy": 8, "error": 2}, {"product": "C=C1CONOC1", "reaction_energy": 15, "error": 1}, {"product": "CC1(ON=O)CC1", "reaction_energy": 6, "error": 1}, {"product": "C/C(=C/N=O)CO", "reaction_energy": -8, "error": 1}]}